Isomers by computed energy, kJ/mol (electronic energies, gas phase; best shapes found; from a machine-learned potential, ±2 kJ/mol)

[NH2+]=COC(F)(F)F < N=C[OH+]C(F)(F)F < N[C][OH+]C(F)(F)F
0, 190, 285